Computed activation energies (gas phase, no zero-point energy; relative to separate molecules; closed-shell steps only)

reactant: CC(=N)C(=O)O.CP(C)C
product: CC(NCP(C)C)=C(O)O
barrier: 74 ± 1 kcal/mol

reactant: CC(=N)C(=O)O.CP(C)C
product: CC(=N)C(O)(O)CP(C)C
barrier: 79 ± 1 kcal/mol

reactant: CC(=N)C(=O)O.CP(C)C
product: CC(=N)C(C)(O)OP(C)C
barrier: 90 ± 1 kcal/mol

reactant: N=C(CC1CCC1)C1CO1
product: CC(=O)C(=N)CC1CCC1
barrier: 65 ± 2 kcal/mol

reactant: N=C(CC1CCC1)C1CO1
product: N/C(CC1CCC1)=C1\CO1
barrier: 69 ± 1 kcal/mol

reactant: C1=C2CCC1COC2
product: C=C1C=CCC1.C=O
barrier: 17 ± 1 kcal/mol

reactant: C1=C2CCC1COC2
product: C=C1COC[C@@H]2C[C@H]12
barrier: 62 ± 2 kcal/mol

reactant: C#CC1CC(=S)O1
product: C#CC=C.O=C=S
barrier: 33 ± 2 kcal/mol